Calculated reaction path (gas phase, electronic energies; from a machine-learned potential, ±2 kJ/mol)

CC1(C)CCC1Cl → CC1(C)C=CC1.Cl (loss of hydrogen chloride)

Reactant (Å):
C -0.674 -0.462 1.559
C -0.348 -0.164 0.105
C -1.442 -0.668 -0.812
C 0.069 1.314 -0.132
C 1.534 0.877 -0.364
C 1.116 -0.597 -0.220
Cl 1.361 -1.577 -1.690
H -0.759 -1.538 1.720
H 0.101 -0.077 2.225
H -1.620 0.001 1.842
H -2.378 -0.165 -0.566
H -1.210 -0.468 -1.856
H -1.587 -1.743 -0.699
H -0.399 1.756 -1.010
H -0.093 1.971 0.721
H 2.234 1.201 0.403
H 1.941 1.125 -1.340
H 1.599 -1.149 0.580

Transition state (Å), 246 kJ/mol above it:
C -0.758 -0.367 1.649
C -0.368 -0.117 0.187
C -1.374 -0.720 -0.769
C 0.072 1.369 -0.039
C 1.506 0.839 -0.136
C 1.086 -0.489 0.074
Cl 1.520 -1.073 -2.449
H -0.849 -1.435 1.844
H -0.030 0.055 2.343
H -1.722 0.102 1.838
H -2.349 -0.264 -0.596
H -1.068 -0.563 -1.799
H -1.461 -1.793 -0.605
H -0.308 1.829 -0.948
H -0.123 2.014 0.815
H 2.459 1.294 0.094
H 1.599 0.376 -1.271
H 1.609 -1.420 0.232

Product (Å), at +80 kJ/mol:
C -0.913 -0.305 1.800
C -0.367 -0.094 0.398
C -1.291 -0.688 -0.651
C 0.091 1.378 0.101
C 1.490 0.810 -0.008
C 1.105 -0.450 0.245
Cl 1.776 -0.760 -3.308
H -1.011 -1.369 2.018
H -0.252 0.137 2.546
H -1.900 0.149 1.900
H -2.286 -0.249 -0.575
H -0.915 -0.509 -1.660
H -1.389 -1.766 -0.512
H -0.321 1.809 -0.811
H -0.063 2.071 0.930
H 2.449 1.270 -0.200
H 1.603 -0.408 -2.084
H 1.636 -1.389 0.337

Bond lengths, start to saddle to product (Å; atoms in order): C5–H17 1.09, 1.23, 2.41; C6–Cl7 1.78, 2.63, 3.63; Cl7–H17 2.79, 1.87, 1.29